Loss of formaldehyde, calculated (gas phase, electronic energies; products apart; closed-shell steps only; machine-learned potential)

barrier, reaction energy in kcal/mol
CCC(C)(N)N(C#N)CO | C=O.CCC(C)(N)N=C=N | 42.5 ± 0.7 | 21.8 ± 0.7
COC(=C=O)C(CN)NCO | C=O.COC(=C=O)C(N)CN | 44.1 ± 0.8 | 17.9 ± 0.8
CC(C#CCCO)CO | C=O.CC=C=CCCO | 48.9 ± 0.4 | 22.0 ± 0.4
N#CCOCCl | C=O.N#CCCl | 77.2 ± 0.4 | 14.5 ± 0.4
CCC(=C=C(C)C=O)CF | C=O.CC#C/C(=C/F)CC | 77.6 ± 0.7 | 32.4 ± 0.7
O=CCOCCO | C=O.COCC=O | 105.6 ± 0.3 | 21.6 ± 0.3